Calculated reactions, lowest barriers found (gas phase, electronic energies; products apart; closed-shell steps only; ±0.8 kcal/mol)

Reactant: O=C(Cl)N=C=NNC1CCS1
Product: O=C(Cl)N=C=N/N=C/CCS
Barrier: 40.6 kcal/mol
Reaction energy: -6.9 kcal/mol

Reactant: O=C(Cl)N=C=NNC1CCS1
Product: C1=NCCS1.N=C=NC(=O)Cl
Barrier: 61.7 kcal/mol
Reaction energy: -28.8 kcal/mol